Computed reactions and their energies (electronic energies, gas phase; reactants and products apart; closed-shell steps only; ±0.6 kcal/mol)

CCOC(C)(N)/N=N/P

| product | reaction energy (kcal/mol) | kind |
|---|---|---|
| C/C(N)=N/NP.CC=O | -6 | loss of acetaldehyde |
| CCOC(C)(N)NN=P | -5 | [1,3] hydrogen shift |
| CCOC(C)(N)/N=[NH+]/[PH-] | +3 | [1,2] hydrogen shift |
| CC(=N)/N=N/P.CCO | +15 | loss of ethanol |

* * *

CN=C=C=NN=C=O

| product | reaction energy (kcal/mol) | kind |
|---|---|---|
| C/N=C(/C#N)N=C=O | -71 | [1,3] shift of a group |

* * *

CC1CSSCN1N(C)C

| product | reaction energy (kcal/mol) | kind |
|---|---|---|
| C=NC.CC1CSSCN1 | -6 |  |
| CC(CS)N(C=S)N(C)C | +1 |  |
| CC1CSS[CH-]N1[NH+](C)C | +54 | [1,3] hydrogen shift |
| CC(C=S)N(CS)N(C)C | +21 |  |
| C=C(C)N(CSS)N(C)C | +13 |  |

* * *

C[C@H]1O[C@H](O)S1

| product | reaction energy (kcal/mol) | kind |
|---|---|---|
| CC=S.O=CO | -4 | retro-[2+2] cycloaddition |
| CC=O.OC=S | +3 | retro-[2+2] cycloaddition |
| CC(O)SC=O | -16 |  |

* * *

CC1OCN1S.CCOC(=S)Br

| product | reaction energy (kcal/mol) | kind |
|---|---|---|
| CCO[C@](S)(Br)SN1CO[C@H]1C | -8 | addition |
| CCO[C@H](Br)SSN1CO[C@H]1C | -16 | addition |

* * *

C=C(CC)C(=O)CS

| product | reaction energy (kcal/mol) | kind |
|---|---|---|
| C=C(CC)C1(O)CS1 | +11 |  |
| C=S.CCC(C)=C=O | +33 |  |
| CCC1=C(CS)OC1 | +27 | ring closure (ring of 4) |
| CCC1(C)SCC1=O | -6 |  |
| C=CCC.O=C1CS1 | +30 |  |
| C=C.C=C=C(O)CS | +54 | loss of ethylene |
| C=C(C=O)CC.C=S | +29 |  |